Calculated reactions, lowest barriers found (electronic energies, gas phase; reactants and products apart)

Reactions of CC=S.Oc1nnon1

| product | barrier (kcal/mol) | reaction energy (kcal/mol) | kind |
|---|---|---|---|
| CC=S.O=c1nno[nH]1 | 30 ± 1 | 9 ± 1 | hydrogen shift, carried by another molecule |
| CC(S)Oc1nnon1 | 31 ± 1 | -16 ± 1 | addition |
| CC1SN2ON1N=C2O | 31 ± 1 | 14 ± 1 | [4+2] cycloaddition |
| C=CSC1(O)N=NON1 | 36 ± 1 | 10 ± 1 | addition |
| C=CSN1NON=C1O | 42 ± 1 | 30 ± 1 | addition |

* * *

Reactions of CC=C=[O+]C(C)(C)C

| product | barrier (kcal/mol) | reaction energy (kcal/mol) | kind |
|---|---|---|---|
| CC=C=[O+]CC(C)C | 25 ± 1 | 12 ± 1 |  |
| CC(C)(C)[O+]=C1CC1 | 48 ± 1 | 6 ± 1 |  |
| C=C/C=[O+]\C(C)(C)C | 54 ± 1 | -16 ± 1 | [1,3] hydrogen shift |

* * *

Reactions of C=C(CF)ON.C=C1C=CN1

| product | barrier (kcal/mol) | reaction energy (kcal/mol) | kind |
|---|---|---|---|
| C=C1N=C[C@H]1[C@@](C)(CF)ON | 30 ± 1 | -34 ± 1 | addition |
| NO[C@]1(CF)CCC2=C[C@@H]1N2 | 31 ± 1 | -3 ± 1 | [4+2] cycloaddition |
| NO[C@]1(CF)CCC2=C[C@H]1N2 | 35 ± 1 | 1 ± 1 | [4+2] cycloaddition |
| NO[C@]1(CF)CC2=C[C@H](C1)N2 | 38 ± 1 | 2 ± 1 | [4+2] cycloaddition |
| C=C1CC(NOC(=C)CF)N1 | 40 ± 1 | -33 ± 1 | addition |
| CC(CF)(CC1=CC=N1)ON | 41 ± 1 | -3 ± 1 | addition |

* * *

Reactions of CO[C@]1([C@@H](C)N)CS1

| product | barrier (kcal/mol) | reaction energy (kcal/mol) | kind |
|---|---|---|---|
| CO/C(CS)=C(/C)N | 44 ± 1 | 0 ± 1 |  |
| CO/C(=C\S)C(C)N | 48 ± 1 | 4 ± 1 |  |
| COCC(=S)C(C)N | 64 ± 1 | 3 ± 1 |  |
| CSCC(=O)C(C)N | 69 ± 2 | -19 ± 1 |  |

* * *

Reactions of COC(C)=C=C([SiH3])SCO

| product | barrier (kcal/mol) | reaction energy (kcal/mol) | kind |
|---|---|---|---|
| C=O.CO/C(C)=C\C([SiH3])=S | 31 ± 1 | 6 ± 1 | loss of formaldehyde |
| COC(C)C#C[SiH3].OC=S | 44 ± 1 | 9 ± 1 |  |
| C=O.COC(C)=C=C([SiH3])S | 55 ± 1 | 21 ± 1 | loss of formaldehyde |
| C=O.CC#CC([SiH3])SCO | 58 ± 1 | 18 ± 1 | loss of formaldehyde |

* * *

Reactions of CC1(C)OC=C(O)C1=N

| product | barrier (kcal/mol) | reaction energy (kcal/mol) | kind |
|---|---|---|---|
| CC1(C)OC=C([O-])C1=[NH2+] | 23 ± 1 | 15 ± 1 | [1,4] hydrogen shift |
| CC1(C)OCC(=O)C1=N | 82 ± 1 | 0 ± 1 | [1,3] hydrogen shift |
| CC(C)O/C=C(/O)C#N | 106 ± 1 | 14 ± 1 |  |